[1,3] shift of a group: 10 computed examples (gas phase, no zero-point energy; closed-shell steps only)

barrier, reaction energy in kJ/mol
- NC(=O)[SiH2]CC(=O)[SiH3] → C=C([SiH3])O[SiH2]C(N)=O: 120 ± 2, -53 ± 2
- O=P(O)(O)C[SiH3] → C=P(O)(O)O[SiH3]: 129 ± 2, 81 ± 2
- O=C(Cl)/N=C1/CN1 → N=C1CN1C(=O)Cl: 174 ± 9, -6 ± 2
- BSC/C(C)=C/C → BSC(C)C(=C)C: 208 ± 2, 1 ± 2
- CCC(C)O/C=N/N → CCC(C)N(N)C=O: 216 ± 2, -71 ± 2
- C[C@H]1CC[C@]1(N)N=C=O → CC1CCC(=O)N=C1N: 221 ± 3, -90 ± 3
- C/N=C1\C=COC1=S → C/N=C1/C(=S)C1C=O: 226 ± 2, 178 ± 2
- CC#CC(SC)SCC → CCSC=C=C(C)SC: 238 ± 3, -24 ± 3
- O=CCSC(=O)C=O → O=CCOC(=S)C=O: 263 ± 2, 55 ± 2
- C/N=C1/C=CCO1 → CN=C=CC1CO1: 317 ± 2, 181 ± 2